[1,5] shift of a group, calculated barrier and reaction energy (gas phase, electronic energies; closed-shell steps only; from a machine-learned potential)

barrier, reaction energy in kcal/mol
C=NC(=C\CC)/C(C)=C\C → C=CC(=N\CC)/C(C)=C\C: 69 ± 1, 0 ± 1
C=CC1CN1c1ccccc1 → C=CC1CN=C2C=CC1C=C2: 81 ± 2, 49 ± 1
C=CC(/N=C\NC)=N\C → C=C/C(=N/C=N)N(C)C: 75 ± 1, 10 ± 1
CC(=S)C1=NC1(F)Cl → C/C(SF)=C1N=C\1Cl: 68 ± 1, 25 ± 1
CCC1=NNCC1=O → CC/C(N=N)=C1/CO1: 74 ± 1, 55 ± 1
CC(S)/N=N/CBr → C=N[N-]C(C)[SH+]Br: 53 ± 2, 51 ± 2
C=C(C(=O)Cl)N1C=C1/N=C/C → C=C(C(=O)Cl)C(C)/N=C1C=N/1: 49 ± 2, -25 ± 1
CC/C(=C/C(C)=O)OC → CCC(=O)/C=C(/C)OC: 56 ± 1, -1 ± 1
C#C/C(O)=C(\C)C(=C)OC → C=C=C(C)C(O)=C=COC: 106 ± 1, 17 ± 1
Cc1ccc(N2CC2)cc1 → CC12C=CC(=NCC1)C=C2: 86 ± 2, 46 ± 1
NCC1CN1c1ccc(F)cc1 → NCC1CN=C2C=CC1(F)C=C2: 90 ± 2, 47 ± 1
CC(=S)C1=NC1(F)Cl → C/C(SCl)=C1N=C\1F: 52 ± 1, 17 ± 1